Computed barriers and reaction energies (electronic energies, gas phase; relative to separate molecules; products in contact)

O=[C:4]=C=C=[C:3]=N[C:2]#[CH:1]>>O=[C:4]1C#C[C:3]2=N[C:2]2=[CH:1]1
formed C1-C4, C2-C3
activation energy 39.5 ± 2.1 kcal/mol, ΔE 21.2 ± 2.1 kcal/mol

O=C=[C:2]=C=C=NC#[CH:1]>>O=C=[C:2]1C#CN=C=[CH:1]1
formed C1-C2
activation energy 51.1 ± 2.2 kcal/mol, ΔE 27.9 ± 2.1 kcal/mol

C#CN=[C:1]=[C:2]=[C:3]=[C:4]=O>>C#CN=[C:1]1[C:2]2=[C:3]1[C:4]2=O
formed C1-C3, C2-C4
activation energy 54.1 ± 2.1 kcal/mol, ΔE 25.7 ± 2.1 kcal/mol

O=C=C=C=[C:2]=NC#[CH:1]>>O=C=C=C=[C:2]1N=C=[CH:1]1
formed C1-C2
activation energy 70.5 ± 2.1 kcal/mol, ΔE 68.0 ± 2.2 kcal/mol

* * *

C[N+:2](C)=C[CH:1](c1cccs1)[CH2:3][NH2:4]>>C[NH+:2](C)/C=[CH:1]/c1cccs1.[CH2:3]=[NH:4]
broken C1-C3, N4-H5; formed N2-H5
activation energy 30.6 ± 0.8 kcal/mol, ΔE 15.6 ± 0.8 kcal/mol

* * *

C=N[C:1]#CC(N)=C=[NH:2]>>C=N[CH:1]=C=C(N)C#[N:2]
broken N2-H3; formed C1-H3
activation energy 35.9 ± 0.6 kcal/mol, ΔE -29.2 ± 0.6 kcal/mol

NC(=C=[NH:2])C#CN=[CH2:1]>>NC1=C=C=N[CH2:1][NH:2][C]1
formed C1-N2
activation energy 36.5 ± 0.7 kcal/mol, ΔE 23.5 ± 0.7 kcal/mol

N=[C:2]=C(N)C#CN=[CH2:1]>>N=[C:2]1C(N)=C=C=N[CH2:1]1
formed C1-C2
activation energy 40.8 ± 0.7 kcal/mol, ΔE -6.3 ± 0.6 kcal/mol

C=NC#CC([NH2:1])=[C:2]=N>>C=NC#CC(=[NH:1])[CH:2]=N
broken N1-H3; formed C2-H3
activation energy 47.9 ± 0.6 kcal/mol, ΔE -15.3 ± 0.6 kcal/mol

C=NC#C[C:1](N)=[C:2]=[NH:3]>>C=NC#C[C:1]1(N)[CH:2]=[N:3]1
broken N3-H4; formed C1-N3, C2-H4
activation energy 57.4 ± 0.6 kcal/mol, ΔE 12.7 ± 0.6 kcal/mol

* * *

C=C(C)/N=[CH:4]\[Br:5].N[C:1]12OC[P:3]1[CH2:2]2>>C=C(C)N=[CH2:4].[Br-:5].[NH2+]=[C:1]1OC[P:3]=[CH:2]1
broken C1-P3, C2-H6, C4-Br5; formed H6-C4
activation energy 21.0 ± 2.2 kcal/mol, ΔE -21.8 ± 0.9 kcal/mol

CC(/N=[CH:3]\Br)=[CH2:2].NC12CP1[CH2:1]O2>>CC(=N[C@@H:3](Br)[C@@H:1]1O[C@@]2(N)CP21)[CH3:2]
broken C1-H4; formed C1-C3, H4-C2
activation energy 52.2 ± 0.9 kcal/mol, ΔE -29.4 ± 0.9 kcal/mol